Ring closure (ring of 6), calculated barrier and reaction energy (gas phase, electronic energies; closed-shell steps only)

barrier, reaction energy in kcal/mol
C=C=C=NC#CBr | BrC1=C=NC#CC1 | 60.3 ± 0.5 | 48.3 ± 2.1
C=C(C#CC1=CN1)OC | COC1=C=C=C2NC2C1 | 61.0 ± 0.6 | 18.3 ± 0.6
C=C/C(C)=C(\C=C)CO | CC1=CCCC=C1CO | 29.6 ± 0.4 | -22.2 ± 0.4
C=C/C=N\C(=O)PN | NPC1=NC=CCO1 | 24.9 ± 0.6 | -1.1 ± 0.6